Isomers, calculated energies in kcal/mol (gas phase, no zero-point energy; best shapes found; ±0.5 kcal/mol)

CC(C)C(C)C#N < CC(C)=C(C)C=N < C=C(C=N)C(C)C < CC(=C=N)C(C)C < CC(C)C1(C)C=N1
0.0, 17.6, 18.6, 27.1, 43.1